Loss of ethane: 10 computed examples (gas phase, no zero-point energy; closed-shell steps only; machine-learned potential, ±0.6 kcal/mol)

barrier in kcal/mol
C[NH2+][BH-](C)C | CBN.CC | 103
CCC(=O)NO | CC.O=C=NO | 84
CCC(S)(CC)/N=C(\N)OC | CC.CCC(=S)/N=C(\N)OC | 71
C=C(C(C)CC)N(O)CC | C=C(N=O)C(C)CC.CC | 106
CCC(C)(O)CC#CO | CC.CC(=O)CC#CO | 89
CCC(=C=C(O)O)N1CC1 | CC.O=C(O)C#CN1CC1 | 68
C=C[C@](O)(CC)[C@H](C)F | C=CC(=O)C(C)F.CC | 89
CCBNC | B1CN1.CC | 80
CCC(C)(O)CF | CC.CC(=O)CF | 92
CCC(S)(CC)/N=C(\N)OC | CC.CC/C(S)=N/C(=N)OC | 82